Addition: 10 computed examples (electronic energies, gas phase; relative to separate molecules; closed-shell steps only; from a machine-learned potential, ±0.8 kcal/mol)

barrier in kcal/mol
C/C=C/CC#N.CC1(P)NCS1 → C/C=C/C/C=N/PC1(C)NCS1: 73.6
NC#CCON.NCSC(=O)F → N=C=C(CON)OC(F)SCN: 58.7
C=C1CC(=N)C1.OC/N=C(/F)Br → CC1(C(F)(Br)/N=C\O)CC(=N)C1: 37.1
CP1COC1=S.Cc1cc(=S)n(N)o1 → C=C1ON(N)C(=S)[C@H]1S[C@H]1OCP1C: 40.1
C/N=C(\N)C=O.N#CS/C=C\Br → CN(C(=N)C=O)C(=N)S/C=C\Br: 47.7
C=C(C)C(F)Br.[C-]#[N+]C=C=O → [C-]#[N+]/C=C(\O)C/C(C)=C(\F)Br: 24.2
CC(C=N)C=N.C[S+]=C=C(N)[O-] → CS[C@H](/N=C/[C@@H](C)C=N)C(N)=O: 8.4
C=C1CC(=N)C1.OC/N=C(/F)Br → CC1(OC/N=C(/F)Br)CC(=N)C1: 47.3
CC(Br)SC=S.OCC1CSC1 → CC(Br)SCSOCC1CSC1: 54.7
BC(C)NC.C=CN=C=O → BC(CC(=O)/N=C\C)NC: 58.2